Partners for CC(=O)N[SiH3]: lowest calculated barriers found (gas phase, electronic energies; relative to separate molecules; ±3 kJ/mol)

barrier and reaction energy in kJ/mol
1,3-butadiene → C/C=C\C[SiH2]NC(C)=O   122   -135
silane → CC(N[SiH3])O[SiH3]   153   -92
furan → CC(=O)N[SiH2]C1C=CCO1   154   -33
pyrrole → CC(=O)N[SiH2]C1C=CCN1   167   -6
1-methoxybutadiene → C/C=C\C(CC(=O)N[SiH3])OC   206   -78